Isomers, calculated energies in kcal/mol (gas phase, electronic energies; best shapes found; machine-learned potential)

CC1(CCF)COC1 < COC/C(C)=C/CF < CO[C@@H]1[C@H](C)[C@H]1CF
0.0, 0.6 ± 0.6, 6.2 ± 0.6

---

O=CC(=P)CCO < O=C=C(P)CCO < O=CC1(P)CCO1 < O=CC1=[PH2]CCO1
0.0, 0.9 ± 0.5, 14.5 ± 0.5, 32.3 ± 0.5

---

O=C1CC=CC1P < PC1=COCC=C1 < C/C=C\C(P)=C=O < C=C/C=C(/P)C=O < P[C@@]12C=CC[C@@H]1O2 < O=CC1(P)C=CC1
0.0, 16.3 ± 0.5, 17.5 ± 0.5, 19.0 ± 0.5, 28.0 ± 0.5, 31.1 ± 0.5

---

C#CC(=C)O < C=C1CC1=O < C=C1OC1=C
0.0, 9.7 ± 0.2, 15.6 ± 0.2

---

CC1(Cl)CN(N)CCS1 < C[C@@H]1S[C@](C)(Cl)[C@H]1NN < C=CSC(C)(Cl)CNN
0.0, 8.5 ± 0.6, 18.6 ± 0.6

---

C=C/C(C=O)=C/O < CC=C(C=O)C=O < O=C/C=C/CC=O < C=C/C(C=O)=C\O < O=CC1=CCC1O < O=CCC=C=CO < O=C[C@@]12CC[C@@H]1O2 < O/C=C1\C=CC1O
0.0, 0.6 ± 0.3, 3.0 ± 0.3, 5.4 ± 0.3, 19.6 ± 0.3, 28.1 ± 0.3, 30.6 ± 0.3, 32.5 ± 0.3

---

C=CC(=O)N(C)/C(N)=N/C < C=C/C(=N\C)O/C(N)=N/C < C=C=C([O-])/[N+](C)=C(\N)NC < C=C=C1OC(N)(NC)N1C < C=NC(N)(NC)OC#CC
0.0, 21.0 ± 0.7, 44.1 ± 0.7, 52.1 ± 0.7, 59.5 ± 0.7

---

C=CC(/N=C/ON)C(C)C < C[C@H]1CCC[C@]12N[C@H]2ON < CC(C)/C(C=N)=C/CON < C=C[C@@]1(C(C)C)N[C@H]1ON
0.0, 0.8 ± 0.7, 4.8 ± 0.7, 17.9 ± 0.7

---

C=NC(N)C(C)=O < C=NC(N)CC=O < C=COC/N=C/N < C=N[C@@H](N)[C@@H]1CO1
0.0, 6.6 ± 0.5, 11.7 ± 0.5, 28.9 ± 0.5

---

CC[C@@H]1OC=C(C)[C@H](O)O1 < CCC(O)O/C=C(/C)C=O < CC1=CO[C@@H](C)CO[C@H]1O
0.0, 4.2 ± 0.4, 10.8 ± 0.4